Reactions found by calculation (electronic energies, gas phase; relative to separate molecules; products apart, ions in contact)

reactant: CO[C:1](Cl)=C=[C:2](C)[Cl:3]
product: CO[C:1](Cl)(C#[C:2]C)[Cl:3]
bonds: broken C2–Cl3; formed C1–Cl3
barrier: 170 ± 2 kJ/mol
reaction energy: 12 ± 2 kJ/mol

reactant: COC(Cl)=C=[C:1]([CH3:2])[Cl:3]
product: COC(Cl)=C=[C:1]=[CH2:2].[ClH:3]
bonds: broken C1–Cl3, C2–H4; formed Cl3–H4
barrier: 180 ± 2 kJ/mol
reaction energy: 103 ± 2 kJ/mol

reactant: CO[C:1](=C=[C:3](C)Cl)[Cl:2]
product: CO[C:1]#C[C:3](C)(Cl)[Cl:2]
bonds: broken C1–Cl2; formed Cl2–C3
barrier: 208 ± 2 kJ/mol
reaction energy: 52 ± 2 kJ/mol

reactant: C[C:4](Cl)=C=[C:3](Cl)[O:2][CH3:1]
product: C[CH:4](Cl)C#[C:3]Cl.[CH2:1]=[O:2]
bonds: broken C1–H5, O2–C3; formed C4–H5
barrier: 245 ± 2 kJ/mol
reaction energy: 85 ± 2 kJ/mol

reactant: CC(Cl)=[C:3]=C(Cl)[O:2][CH3:1]
product: C/C(Cl)=[C:3](\C(Cl)=[O:2])[CH3:1]
bonds: broken C1–O2; formed C1–C3
barrier: 251 ± 2 kJ/mol
reaction energy: -189 ± 2 kJ/mol

reactant: COB[CH:5]=[CH2:4].C[NH:1][C:2](C)(N)[Cl:3]
product: COB[CH2:5][CH2:4][N:1](C)[C:2](C)=[NH2+].[Cl-:3]
bonds: broken N1–H6, C2–Cl3; formed N1–C4, H6–C5
barrier: 174 ± 3 kJ/mol
reaction energy: -66 ± 3 kJ/mol

reactant: CN[C:1](C)([NH2:2])[Cl:3].COB[CH:5]=[CH2:4]
product: CN/[C:1](C)=[NH+:2]\[CH2:4][CH2:5]BOC.[Cl-:3]
bonds: broken C1–Cl3, N2–H6; formed N2–C4, H6–C5
barrier: 188 ± 3 kJ/mol
reaction energy: -65 ± 3 kJ/mol

reactant: CC(F)[C:2](S)=[NH:3].OC(O)C(Br)[PH2:1]
product: C[C@@H](F)[C@@H:2](S)[NH:3][PH:1][C@H](Br)C(O)O
bonds: broken P1–H4; formed P1–N3, H4–C2
barrier: 216 ± 4 kJ/mol
reaction energy: -86 ± 4 kJ/mol

reactant: CC1=C(CO)[C@H:1](C)[C@H:2]1Br
product: CC(/C(CO)=[CH:1]/C)=[CH:2]\Br
bonds: broken C1–C2
barrier: 141 ± 3 kJ/mol
reaction energy: -6 ± 3 kJ/mol

reactant: CC1=C(CO)[C@H:1](C)[C@H:2]1[Br:3]
product: CC1=C(CO)[C:1](C)=[CH:2]1.[BrH:3]
bonds: broken C1–H4, C2–Br3; formed Br3–H4
barrier: 250 ± 3 kJ/mol
reaction energy: 229 ± 3 kJ/mol

reactant: CC1=[C:1]([CH2:2][OH:3])[C@H](C)[C@H]1Br
product: CC1=[CH:1][C@H](C)[C@H]1Br.[CH2:2]=[O:3]
bonds: broken C1–C2, O3–H4; formed C1–H4
barrier: 339 ± 9 kJ/mol
reaction energy: 91 ± 3 kJ/mol